Isomers by computed energy, kJ/mol (gas phase, no zero-point energy; best shapes found; machine-learned potential, ±3 kJ/mol)

| isomer | energy |
|---|---|
| O=C=CC1N=CC=C1Cl | 0 |
| C#COC1(Cl)C=CN=C1 | 205 |
| C#CO/C(Cl)=C1/C=NC1 | 307 |
| C#CO[C@@]1(Cl)[C@H]2C=N[C@H]21 | 384 |